Lowest calculated barriers found (electronic energies, gas phase; relative to separate molecules; machine-learned potential, ±0.04 eV)

CSC(N)C=S.F/C=C/C(=S)S

| product | reaction energy (eV) | barrier (eV) | kind |
|---|---|---|---|
| CS/C(N)=C/SC(F)CC(=S)S | -1.27 | 1.02 | addition |
| CSC(N)C(=S)S/C(S)=C\CF | -0.85 | 1.41 | addition |